Easiest reactions found, calculated (electronic energies, gas phase; products apart; closed-shell steps only; machine-learned potential)

Start: CC(C)(C)OC1=[NH+]C(=O)C(O)=C1

| product | barrier (kcal/mol) | reaction energy (kcal/mol) | kind |
|---|---|---|---|
| CC(C)(C)OC1=CC(=[OH+])C(O)=N1 | 61.6 ± 0.8 | 14.6 ± 0.8 | [1,3] hydrogen shift |
| CC(C)(C)OC1=[NH+]C(=O)C(=O)C1 | 76.5 ± 0.8 | 7.2 ± 0.8 | [1,3] hydrogen shift |


Start: C=C1NC[C@H]2O[C@@H]12

| product | barrier (kcal/mol) | reaction energy (kcal/mol) | kind |
|---|---|---|---|
| C=C1CC(=O)CN1 | 51.2 ± 2.1 | -25.4 ± 0.5 |  |
| C=C1NCCC1=O | 63.3 ± 2.1 | -26.9 ± 0.5 |  |
| CC1=NC[C@H]2O[C@@H]12 | 64.4 ± 0.5 | -5.7 ± 0.5 | [1,3] hydrogen shift |
| C=C1NC=CC1O | 65.4 ± 0.5 | -14.0 ± 0.5 |  |


Start: CNC1=CCCPN1C

| product | barrier (kcal/mol) | reaction energy (kcal/mol) | kind |
|---|---|---|---|
| C[N-]C1=CCCP[NH+]1C | 52.8 ± 0.6 | 42.5 ± 0.7 | [1,3] hydrogen shift |
| C/N=C1/CCCPN1C | 55.9 ± 0.6 | -3.1 ± 0.6 | [1,3] hydrogen shift |
| CN[C@H]1[C@H]2CCP2N1C | 68.8 ± 2.1 | 16.9 ± 0.6 |  |
| CN[C@]1(C)[C@H]2CCPN21 | 86.5 ± 2.1 | 11.4 ± 0.6 |  |


Start: CCCCC#CC#N

| product | barrier (kcal/mol) | reaction energy (kcal/mol) | kind |
|---|---|---|---|
| C=C=CC#N.C=CC | 59.7 ± 0.6 | 26.7 ± 0.6 | loss of propene |
| CCC1CC1=C=C=N | 102.0 ± 0.6 | 42.3 ± 0.6 |  |


Start: NN1C[SiH2]C(Cl)(Cl)C12CNO2

| product | barrier (kcal/mol) | reaction energy (kcal/mol) | kind |
|---|---|---|---|
| NN1C[SiH2]ONCC1=C(Cl)Cl | 34.5 ± 0.8 | -19.3 ± 0.8 |  |
| C=N.NN1C[SiH2]C(Cl)(Cl)C1=O | 42.4 ± 2.1 | -39.1 ± 0.8 | retro-[2+2] cycloaddition |
| NN1C[Si@H](Cl)[C@H](Cl)[C@@]12CNO2 | 54.1 ± 0.8 | -40.6 ± 0.8 |  |


Start: C[C@H]1C[C@H]2C[C@H]2[C@@H]1S

| product | barrier (kcal/mol) | reaction energy (kcal/mol) | kind |
|---|---|---|---|
| CC1=CC[C@H](C)[C@H]1S | 64.5 ± 2.1 | -13.1 ± 0.6 |  |
| CCC[C@H]1C[C@H]1C=S | 73.9 ± 0.6 | 11.4 ± 0.6 |  |
| CC(C=S)CC1CC1 | 78.1 ± 0.6 | 14.2 ± 0.6 |  |